Loss of methanethiol, calculated (electronic energies, gas phase; products apart; closed-shell steps only; from a machine-learned potential, ±0.6 kcal/mol)

barrier, reaction energy in kcal/mol
- CCC(S)(SC)C(=O)O → CCC(=S)C(=O)O.CS: 36, 18
- CSP1CC(O)=C1C → CC1=C(O)C=P1.CS: 66, 64
- CSC1CC=NC1 → C1=CCN=C1.CS: 69, 18
- COC(O)(CS)CCO → COC(=O)CCO.CS: 86, -1